Computed reactions, easiest found (gas phase, no zero-point energy; products apart; closed-shell steps only)

reaction, barrier, reaction energy (kJ/mol)
CC/C(OC)=C(/CO)C(C)C>>C.C/C=C(OC)/C(=C/C)CO  334 ± 2  72 ± 2
CC/C(OC)=C(/CO)C(C)C>>CCC.CCC(=C=CO)OC  446 ± 9  123 ± 2